Substitution at oxygen, calculated barrier (gas phase, electronic energies; relative to separate molecules; closed-shell steps only)

(barrier; kcal/mol)
COON(C)F.CP(S)CC=S | COC([S-])CP(C)S.C[N+](=O)F | 9 ± 2
C=[O+][O-].COS(=O)(=O)OCCC(=O)O | C=O.COS(=O)(=O)[O+]([O-])CCC(=O)O | 25 ± 1
C=[O+][O-].COS(=O)(=O)OCN | C=O.COS(=O)(=O)[O+]([O-])CN | 26 ± 1
C=[N+](C)[O-].COS(=O)(=O)OCSC | C=NC.COS(=O)(=O)OCS(C)=O | 47 ± 1
C=[O+][O-].COS(=O)(=O)OCCC(=O)O | C=O.C[O+]([O-])S(=O)(=O)OCCC(=O)O | 50 ± 2
C#[N+][O-].COS(=O)(=O)OC | C#N.COS(=O)(=O)[O+](C)[O-] | 69 ± 1
C#[N+][O-].COS(=O)(=O)OCF | C#N.COS(=O)(=O)[O+]([O-])CF | 74 ± 1
COS(=O)(=O)OCS(C)(=O)=O.P | COS(=O)(=O)OCS(C)=O.O=[PH3] | 77 ± 1
C=[N+]=[N-].COS(=O)(=O)OCCF | C=[N+]=NOCCF.COS(=O)[O-] | 83 ± 2